Isomers by computed energy, kcal/mol (gas phase, no zero-point energy; best shapes found; ±0.6 kcal/mol)

isomer,energy
CCCNC(=O)C(C)=O,0
CCC/N=C(/O)C(C)=O,18
C=C(O)/C(O)=N\CCC,28
CC/C=N/C(O)=C(/C)O,35
CCCN1C(=O)C1(C)O,42

---

isomer,energy
C/C=C(O)/C(N)=C/Br,0
C=C/C(O)=C(/N)CBr,0
C[C@H]1C(O)=C(N)[C@@H]1Br,7
C/C=C(\[O-])C(=[NH2+])CBr,13
C[C@H]1C([O-])=C([NH3+])[C@@H]1Br,29

---

isomer,energy
NC(=O)O[SiH2]CC(=O)CC=O,0
NO[C@]12CCO[Si@H](C1)OC2=O,13
O=C1O[SiH2]C[C@]12C[C@@H](O)NO2,43
NOC1(CC=O)C[SiH2]OC1=O,54
NO[C@]12C=CO[C@@]1(O)O[SiH2]C2,64
O=CC[C@]12C[SiH2]O[C@@]1(O)NO2,68

---

isomer,energy
C=C=C=C1C(O)CCN1C,0
CC#C[C@]12O[C@H]1CCN2C,5
C=C=C=C(C=O)N(C)CC,10